Lowest calculated barriers found (electronic energies, gas phase; products apart; closed-shell steps only)

reaction, barrier, reaction energy (kJ/mol)
CCC1=C(C)CCO1>>C/C=C(/C)C(=O)CC,296 ± 1,-7 ± 1
CCC1=C(C)CCO1>>CCC1=C(C)[CH-]C[OH+]1,354 ± 1,317 ± 2
CCC1=C(C)CCO1>>CC/C=C(\C)CC=O,424 ± 9,22 ± 1
C=CC(=C)SC(C)=O>>CC(=O)SC1=CCC1,186 ± 2,32 ± 2
C=CC(=C)SC(C)=O>>C=C1SC1CC(C)=O,230 ± 2,40 ± 2
C=CC(=C)SC(C)=O>>C=C1OC(C)C(=C)S1,235 ± 2,21 ± 2
C=CC(=C)SC(C)=O>>C=C=CCOC(C)=S,246 ± 2,105 ± 2
C=CC(=C)SC(C)=O>>C=C=O.C=CC(C)=S,253 ± 2,114 ± 2
C=CC(=C)SC(C)=O>>C=CC1(C)CC(=O)S1,258 ± 9,-26 ± 2
C=CC(=C)SC(C)=O>>C=C1SC(=O)CC1C,286 ± 9,-87 ± 2